Calculated reactions, lowest barriers found (electronic energies, gas phase; products apart; closed-shell steps only; machine-learned potential, ±3 kJ/mol)

# CC[C@](C)(Cl)O[C@@](C)(N)Cl

| product | barrier (kJ/mol) | reaction energy (kJ/mol) |
|---|---|---|
| CCC(C)(Cl)OC(C)=N.Cl | 74 | 27 |
| C=C(N)Cl.CCC(C)=O.Cl | 142 | 104 |
| C=C(CC)OC(C)(N)Cl.Cl | 151 | 75 |
| C/C=C(\C)OC(C)(N)Cl.Cl | 154 | 71 |
| C=C(Cl)CC.CC(N)(O)Cl | 275 | 60 |
| C=C(Cl)OC(C)(Cl)CC.N | 329 | 97 |

* * *

# C/C=C/CC(OC)/C(C)=N/C

| product | barrier (kJ/mol) | reaction energy (kJ/mol) |
|---|---|---|
| C=C1[C@H](OC)CC[C@H](C)N1C | 238 | -42 |
| C=C1[C@H](OC)CC[C@@H](C)N1C | 241 | -41 |